Calculated reaction path (electronic energies, gas phase; ±0.8 kcal/mol)

C=NC1=CN[C@@]1(F)[C@@H](O)C=N → C=N/C(C=N)=C(\F)C(O)C=N (ring opening)

Start (Å)
C 3.315 0.927 -0.082
N 2.091 0.854 -0.435
C 1.243 0.030 0.279
C 0.988 -0.358 1.546
N -0.134 -1.189 1.224
C -0.049 -0.628 -0.144
F 0.010 -1.579 -1.118
C -1.145 0.376 -0.479
O -0.858 1.039 -1.687
C -2.469 -0.320 -0.627
N -3.096 -0.677 0.418
H 3.731 0.313 0.717
H 3.966 1.617 -0.601
H 1.361 -0.138 2.535
H -1.014 -0.994 1.695
H -1.210 1.070 0.365
H 0.051 1.357 -1.646
H -2.803 -0.502 -1.649
H -3.954 -1.167 0.179

Saddle point (Å), 29.4 kcal/mol above the start
C 3.505 0.483 0.028
N 2.403 0.414 -0.614
C 1.263 0.028 0.075
C 0.934 -0.240 1.401
N -0.118 -1.070 1.342
C 0.034 -0.338 -0.555
F 0.091 -1.010 -1.700
C -1.253 0.455 -0.464
O -1.316 1.351 -1.562
C -2.472 -0.420 -0.568
N -3.111 -0.732 0.483
H 3.602 0.205 1.081
H 4.388 0.829 -0.491
H 1.319 0.199 2.314
H -0.808 -0.933 2.087
H -1.273 0.973 0.492
H -0.536 1.911 -1.540
H -2.734 -0.741 -1.576
H -3.898 -1.334 0.256

Product (Å), -4.4 kcal/mol from the start
C 3.175 -0.660 0.334
N 2.357 -0.055 -0.431
C 1.060 0.209 0.071
C 0.950 0.673 1.469
N -0.124 0.681 2.157
C 0.032 0.127 -0.795
F 0.293 -0.238 -2.055
C -1.423 0.384 -0.563
O -1.852 1.504 -1.330
C -2.240 -0.783 -1.055
N -2.607 -1.692 -0.248
H 2.923 -1.020 1.334
H 4.177 -0.846 -0.031
H 1.901 1.031 1.870
H 0.056 1.079 3.076
H -1.593 0.514 0.503
H -1.454 2.293 -0.954
H -2.470 -0.766 -2.120
H -3.139 -2.406 -0.740

Changing bonds at start, saddle and product (Å; atoms numbered as listed): N5–C6 1.48, 2.04, 3.01


C=CCC(C)COC → C/C=C\OC.C=CC (loss of propene)

Start (Å)
C -2.342 -0.724 1.483
C -1.992 -0.925 0.213
C -0.631 -1.355 -0.234
C 0.063 -0.318 -1.125
C 1.361 -0.876 -1.697
C 0.314 0.976 -0.372
O 1.185 0.721 0.710
C 1.430 1.887 1.457
H -3.340 -0.406 1.751
H -1.632 -0.875 2.286
H -2.728 -0.758 -0.568
H -0.001 -1.555 0.633
H -0.715 -2.287 -0.800
H -0.610 -0.068 -1.952
H 1.170 -1.776 -2.283
H 1.850 -0.147 -2.342
H 2.050 -1.130 -0.893
H 0.764 1.718 -1.044
H -0.629 1.389 0.005
H 1.898 2.661 0.839
H 2.105 1.621 2.266
H 0.504 2.290 1.877

Saddle point (Å), 59.1 kcal/mol above the start
C -2.007 -0.035 1.098
C -1.947 -1.119 0.121
C -0.622 -1.483 -0.320
C 0.149 -0.269 -1.151
C 1.408 -0.939 -1.712
C 0.441 0.885 -0.333
O 1.340 0.714 0.671
C 1.428 1.824 1.544
H -3.007 0.311 1.342
H -1.460 -0.266 2.016
H -2.785 -1.281 -0.545
H 0.063 -1.669 0.512
H -0.612 -2.337 -0.995
H -0.512 0.035 -1.963
H 1.144 -1.812 -2.309
H 1.972 -0.249 -2.334
H 2.051 -1.264 -0.895
H 0.066 1.883 -0.507
H -1.411 0.819 0.655
H 1.732 2.720 0.999
H 2.175 1.583 2.293
H 0.464 2.007 2.025

Product (Å), 18.6 kcal/mol from the start
C -2.153 -0.227 1.068
C -2.026 -1.493 0.284
C -0.876 -2.139 0.094
C 0.813 0.689 -1.700
C 1.581 -0.566 -1.958
C 0.702 1.285 -0.515
O 1.273 0.776 0.616
C 1.313 1.695 1.691
H -2.871 -0.341 1.883
H -1.190 0.057 1.490
H -2.935 -1.894 -0.151
H 0.049 -1.756 0.504
H -0.833 -3.053 -0.481
H 0.287 1.156 -2.521
H 0.912 -1.379 -2.242
H 2.291 -0.426 -2.773
H 2.130 -0.874 -1.071
H 0.129 2.196 -0.379
H -2.508 0.589 0.438
H 1.936 2.557 1.446
H 1.741 1.170 2.539
H 0.309 2.039 1.948

Bond lengths, start to saddle to product (Å; atoms in order): C3–C4 1.53, 1.66, 3.75; C6–H19 1.10, 2.10, 3.42; C1–H19 3.10, 1.13, 1.09